Calculated reaction energies (gas phase, no zero-point energy; relative to separate molecules; closed-shell steps only; from a machine-learned potential, ±0.6 kcal/mol)

C=C=C1CC(C)OC1=N

| product | reaction energy (kcal/mol) | kind |
|---|---|---|
| C=C=C(CC=C)C(=N)O | 11 |  |
| C=C=C(C#N)CC(C)O | 6 |  |
| C=C=C(/C=C\C)C(=N)O | 9 |  |
| C=C=C(C=N)CC(C)=O | 6 |  |
| CC1CC2=CCN=C2O1 | -20 |  |

---

CS(=O)(=O)COP(=O)(O)O.[N-]=[N+]=N

| product | reaction energy (kcal/mol) | kind |
|---|---|---|
| CS(=O)(=O)COP1(O)(O)NN=NO1 | 28 | [3+2] cycloaddition |
| CS(=O)(=O)COP1(O)(O)N=NNO1 | 53 | [3+2] cycloaddition |